Computed reactions, easiest found (gas phase, no zero-point energy; products apart; closed-shell steps only)

Reactions of O=C(O)/N=C/C=C/c1ccccc1
  N=C/C=C/c1ccccc1.O=C=O   ΔE = -4.5 ± 0.9 kcal/mol, barrier 36.8 ± 0.9 kcal/mol  (loss of carbon dioxide)

Reactions of S/N=C\C=C\c1ccccc1
  S=N/C=C\Cc1ccccc1   ΔE = 17.7 ± 2.1 kcal/mol, barrier 34.3 ± 0.8 kcal/mol  ([1,5] hydrogen shift)

Reactions of CC(C)/C=C/C=N
  CC(C)C1C=CN1   ΔE = 20.4 ± 0.5 kcal/mol, barrier 56.2 ± 0.5 kcal/mol  (ring closure (ring of 4))
  CC(C)C=C=CN   ΔE = 18.8 ± 0.5 kcal/mol, barrier 70.5 ± 0.5 kcal/mol  ([1,3] hydrogen shift)
  C[C@H]1C[C@H]1/C=C\N   ΔE = 11.5 ± 0.5 kcal/mol, barrier 75.0 ± 0.5 kcal/mol
  CC1CC=CNC1   ΔE = -9.7 ± 0.5 kcal/mol, barrier 79.2 ± 2.1 kcal/mol
  C=CC(C)C.[C-]#[NH+]   ΔE = 29.1 ± 0.5 kcal/mol, barrier 96.5 ± 0.5 kcal/mol
  C[C@H]1C[C@@H]1/C=C/N   ΔE = 12.1 ± 0.5 kcal/mol, barrier 101.2 ± 0.5 kcal/mol
  C#N.C=CC(C)C   ΔE = 13.9 ± 0.5 kcal/mol, barrier 109.5 ± 0.5 kcal/mol  (loss of hydrogen cyanide)